[R]COCOC with silane: calculated barriers for 6 substituents R (electronic energies, gas phase; reactants and products apart; closed-shell steps only; lowest routes found; machine-learned potential, ±0.6 kcal/mol)

R = methylsulfonyl: COCOCS(C)(=O)=O.[SiH4] → C.CS(=O)(=O)COCO[SiH3]

| R | barrier relative to R = H (kcal/mol) | reaction energy (kcal/mol) |
|---|---|---|
| cyanomethyl | +2.3 | -39.1 |
| methylsulfonyl | +3.3 | -39.6 |
| hydroxymethyl | +9.8 | -42.0 |
| difluoromethyl | +0.1 | -41.8 |
| H | 0.0 | -42.3 |
| chloromethyl | +4.9 | -41.8 |
(R = H: 68.9 kcal/mol)